Loss of formic acid: 6 computed examples (gas phase, electronic energies; closed-shell steps only; machine-learned potential)

barrier in kcal/mol
CC(=O)NCOC=O → C=NC(C)=O.O=CO: 35.0 ± 0.6
C=C(C)N(C)C(O)O → C=C(C)NC.O=CO: 35.4 ± 0.6
CC(C)COC=O → C=C(C)C.O=CO: 55.3 ± 0.3
C=CCOC=O → C=C=C.O=CO: 66.0 ± 0.2
O=COC[SiH3] → C=[SiH2].O=CO: 66.4 ± 0.3
O=CCOC=O → O=CO.[C]1CO1: 79.2 ± 0.3